Calculated reaction path (gas phase, electronic energies; machine-learned potential, ±0.6 kcal/mol)

CC(C)N(O)C#CF → CC(C)[N+]([O-])=C=CF ([1,4] hydrogen shift)

Start (Å)
C 0.214 -1.943 -0.372
C -0.288 -0.528 -0.157
C -0.905 -0.368 1.221
N 0.845 0.407 -0.287
O 1.409 0.321 -1.595
C 0.550 1.709 -0.011
C 0.295 2.864 0.180
F 0.108 4.097 0.485
H 0.920 -2.207 0.415
H 0.715 -2.044 -1.331
H -0.623 -2.637 -0.338
H -1.036 -0.278 -0.923
H -0.150 -0.533 1.988
H -1.336 0.620 1.362
H -1.692 -1.109 1.348
H 0.758 0.727 -2.186

Saddle point (Å), 34.8 kcal/mol above the start
C 0.386 -1.925 -0.248
C -0.432 -0.650 -0.156
C -1.204 -0.534 1.140
N 0.458 0.510 -0.319
O 1.061 0.616 -1.511
C 0.467 1.610 0.385
C 0.617 2.685 -0.407
F 1.213 3.810 -0.101
H 1.074 -1.994 0.595
H 0.956 -1.950 -1.173
H -0.280 -2.785 -0.221
H -1.107 -0.585 -1.013
H -0.529 -0.555 1.995
H -1.784 0.384 1.181
H -1.882 -1.382 1.218
H 0.768 1.840 -1.563

Product (Å), -17.1 kcal/mol from the start
C 0.453 -1.981 0.102
C -0.359 -0.801 -0.402
C -1.303 -0.244 0.640
N 0.600 0.236 -0.907
O 1.204 -0.060 -1.972
C 0.874 1.268 -0.168
C 0.657 2.542 0.010
F 1.289 3.244 0.964
H 1.005 -1.700 0.998
H 1.151 -2.313 -0.661
H -0.217 -2.802 0.350
H -0.898 -1.080 -1.307
H -0.767 0.042 1.543
H -1.848 0.622 0.271
H -2.022 -1.018 0.901
H -0.036 3.143 -0.562

Changing bonds at start, saddle and product (Å; atoms numbered as listed): O5-H16 0.97, 1.26, 3.71; C7-H16 3.22, 1.44, 1.08